Addition: 10 computed examples (gas phase, electronic energies; relative to separate molecules; closed-shell steps only; from a machine-learned potential)

reaction energy, barrier in eV
C=C1CCC1=S.O=C1PC=C1O → OC1=CPC1(O)CC1=CCC1=S: -0.52 ± 0.04, 1.52 ± 0.04
N#CSNCl.NC(=S)CCS → N=C(SCCC(N)=S)SNCl: -0.85 ± 0.03, 1.89 ± 0.03
NC(F)C(=O)Cl.O=C(Br)NP → N[C@@H](F)[C@H](Cl)OPNC(=O)Br: -1.03 ± 0.03, 1.88 ± 0.03
CC(=O)NN.O=C(Cl)C1=CS1 → CC(=O)N[NH2+]C1S/C1=C(/[O-])Cl: -0.56 ± 0.03, 0.01 ± 0.03
C#CCNF.ON1CCC1S → C=C(CNF)SC1CCN1O: -1.61 ± 0.03, 2.41 ± 0.09
C=COCC.C[Si](N)(O)N=O → CCOCCO[Si](C)(N)N=O: -0.48 ± 0.09, 2.80 ± 0.09
CC1C=NO1.COC(=S)CF → CO/C(=C/F)S[C@@H]1NO[C@H]1C: 0.20 ± 0.03, 1.63 ± 0.03
C=CCC(C)F.CC/C(F)=N/C → C=N[C@@](F)(CC)[C@H](C)C[C@@H](C)F: -0.87 ± 0.04, 1.51 ± 0.04
C/C(C=N)=C/N.O=C1CC=C1Br → CC(C=N)(C=N)C1(O)CC=C1Br: -0.14 ± 0.04, 1.75 ± 0.04
CNC(=O)NC.CPCCS → CNC(O)(CPCCS)NC: 0.60 ± 0.03, 3.21 ± 0.03